Calculated reactions, lowest barriers found (electronic energies, gas phase; products apart; closed-shell steps only; from a machine-learned potential)

{"reactant": "C/C=C1/C(=N)CCC1=C=S", "reactions_kcal_mol": [{"product": "C=CC1=C(C=S)CCC1=N", "barrier": 28.6, "reaction_energy": -7.8, "error": 0.7, "type": "[1,5] hydrogen shift"}, {"product": "C[C@@H]1C(=S)C2=CCC(=N)[C@H]21", "barrier": 90.2, "reaction_energy": 14.5, "error": 2.1}]}

{"reactant": "C/C=C(/C)[C@@](C)(F)[C@H](C)N", "reactions_kcal_mol": [{"product": "C/C=C(C)\\C(C)=C(\\C)N.F", "barrier": 61.3, "reaction_energy": 6.3, "error": 0.7, "type": "loss of hydrogen fluoride"}, {"product": "C[C@H]1C[C@H](N)[C@](C)(F)[C@H]1C", "barrier": 108.4, "reaction_energy": -17.3, "error": 0.7}]}